[R]C=CCOO: calculated barriers for 5 substituents R (gas phase, no zero-point energy; closed-shell steps only; lowest routes found; from a machine-learned potential, ±0.5 kcal/mol)

R = acetamido: CC(=O)N/C=C/COO → CC(=O)NC1CCOO1

barrier, reaction energy (kcal/mol)
dimethylamino: 47.0, -11.7
amino: 52.0, -16.0
methylthio: 61.0, -14.0
acetamido: 62.0, -13.6
2-oxopropyl: 70.2, -15.7